Lowest calculated barriers found (electronic energies, gas phase; reactants and products apart; from a machine-learned potential)

Reactions of OO.[N-]=[N+]=NCF
  F.[N-]=[N+]=NCOO   barrier 39.4 ± 0.6 kcal/mol   ΔE = -7.2 ± 0.5 kcal/mol
  [NH-]/[N+](=N/CF)OO   barrier 56.2 ± 0.5 kcal/mol   ΔE = 37.9 ± 0.5 kcal/mol

---

Reactions of NC1=N[SiH2]OCC1
  N=C1CCO[SiH2]N1   barrier 43.4 ± 0.5 kcal/mol   ΔE = 0.6 ± 0.5 kcal/mol
  C=C/C(N)=N\[SiH2]O   barrier 66.9 ± 0.5 kcal/mol   ΔE = 8.4 ± 0.5 kcal/mol
  NC1=CCO[SiH]=N1.[H][H]   barrier 68.7 ± 0.5 kcal/mol   ΔE = 65.1 ± 0.5 kcal/mol
  NC1=CCO[SiH2]N1   barrier 79.6 ± 0.5 kcal/mol   ΔE = 10.0 ± 0.5 kcal/mol
  CCO[SiH2]N=C=N   barrier 89.6 ± 0.5 kcal/mol   ΔE = 10.2 ± 0.5 kcal/mol
  CC1O[SiH2]N=C1N   barrier 98.3 ± 0.5 kcal/mol   ΔE = 0.4 ± 0.5 kcal/mol

---

Reactions of CP(C)C.O=[N+]([O-])CS
  CP1(C)(C)ON(CS)O1   barrier 16.0 ± 0.6 kcal/mol   ΔE = -19.2 ± 0.7 kcal/mol
  CP(C)(C)=O.O=NCS   barrier 24.1 ± 0.7 kcal/mol   ΔE = -41.5 ± 0.6 kcal/mol

---

Reactions of C1=CCC=C1.SCC1CC1
  C1=CC(SCC2CC2)CC1   barrier 29.5 ± 0.7 kcal/mol   ΔE = -17.8 ± 0.7 kcal/mol
  S[C@@H](C1CC1)[C@H]1C=CCC1   barrier 52.3 ± 0.7 kcal/mol   ΔE = -19.8 ± 0.7 kcal/mol
  C1=CCC(SCC2CC2)C1   barrier 52.6 ± 0.7 kcal/mol   ΔE = -17.1 ± 0.7 kcal/mol
  SCC1(C2C=CCC2)CC1   barrier 56.1 ± 0.7 kcal/mol   ΔE = -20.1 ± 0.7 kcal/mol
  SC[C@@H]1C[C@H]1[C@@H]1C=CCC1   barrier 57.1 ± 0.7 kcal/mol   ΔE = -20.3 ± 0.7 kcal/mol
  SC[C@@H]1CC[C@@H]2C=C[C@H]1C2   barrier 65.2 ± 0.7 kcal/mol   ΔE = -41.7 ± 0.7 kcal/mol
  SC[C@@H]1CC[C@H]2C=C[C@@H]1C2   barrier 66.4 ± 2.1 kcal/mol   ΔE = -39.8 ± 0.7 kcal/mol

---

Reactions of CN=[N+]=[N-].c1ccoc1
  CN1N=N[C@@H]2C=CO[C@@H]21   barrier 25.1 ± 0.6 kcal/mol   ΔE = -15.5 ± 0.6 kcal/mol
  CN1N=N[C@@H]2OC=C[C@@H]21   barrier 26.3 ± 0.6 kcal/mol   ΔE = -12.6 ± 0.6 kcal/mol
  C/N=N/N1[C@@H]2C=CO[C@@H]21   barrier 35.9 ± 0.7 kcal/mol   ΔE = 21.8 ± 0.6 kcal/mol
  C/N=[N+]1\[N-][C@@H]2C=C[C@H]1O2   barrier 38.7 ± 0.6 kcal/mol   ΔE = 18.9 ± 0.6 kcal/mol
  CN/N=N\c1ccco1   barrier 39.4 ± 0.7 kcal/mol   ΔE = -12.3 ± 0.6 kcal/mol
  C/N=[N+]1/[N-][C@@H]2C=C[C@H]1O2   barrier 40.8 ± 0.6 kcal/mol   ΔE = 29.4 ± 0.6 kcal/mol

---

Reactions of C=C([O-])c1ccc(C#N)cc1
  CC(=O)c1[c-]cc(C#N)cc1   barrier 42.2 ± 0.8 kcal/mol   ΔE = 21.9 ± 0.8 kcal/mol
  N#CC12C=CC(=C([O-])C1)C=C2   barrier 83.7 ± 0.8 kcal/mol   ΔE = 63.8 ± 0.8 kcal/mol
  N#Cc1ccc(/C=C\[O-])cc1   barrier 101.0 ± 0.8 kcal/mol   ΔE = -11.4 ± 0.8 kcal/mol
  C=C/C(C#N)=C\C=C1C=C/1[O-]   barrier 121.4 ± 2.2 kcal/mol   ΔE = 51.0 ± 0.8 kcal/mol
  N#CCC(=O)c1cc[c-]cc1   barrier 126.0 ± 2.2 kcal/mol   ΔE = 36.0 ± 0.8 kcal/mol